Calculated relative energies of isomers, kJ/mol (electronic energies, gas phase; best shapes found; ±3 kJ/mol)

C=C1C(=S)C2CC2=C1C  0
CC1=C2CC2C2=C1CS2  45
CC1=C(C)C2=C(C2)C1=S  60

---

CN(C=O)Cc1cccs1  0
CN(C=O)/C=C1/C=CCS1  56
CN1CC2(C=CCS2)C1=O  71
O=CN1CC2(C=CCS2)C1  105
C=C1SC=CC1O/C=N/C  155
C=C1SC=CC1O/C=N\C  172
CN(C=O)C=C=C/C=C\S  194